Lowest calculated barriers found (electronic energies, gas phase; products apart; machine-learned potential, ±0.6 kcal/mol)

reactant: C=NC/C(C)=C/OCC
product: C=C.C=NCC(C)C=O
barrier: 49.1 kcal/mol
reaction energy: +10.3 kcal/mol